Calculated reactions, lowest barriers found (gas phase, electronic energies; reactants and products apart; closed-shell steps only; from a machine-learned potential)

reaction, reaction energy, barrier (kJ/mol)
BO.C=CC(=O)OC -> C=CC(OC)OBO | -134 ± 2 | 64 ± 2
BO.C=CC(=O)OC -> BOC/C=C(\O)OC | +48 ± 2 | 146 ± 2
BO.C=CC(=O)OC -> BOC(O)(C=C)OC | +35 ± 2 | 164 ± 2
BO.C=CC(=O)OC -> BOCCC(=O)OC | -59 ± 2 | 215 ± 2
BO.COC(=O)/C=C/[SiH3] -> COC(=O)C(BO)C[SiH3] | -144 ± 3 | 65 ± 3
BO.COC(=O)/C=C/[SiH3] -> COC(/C=C/[SiH3])OBO | -134 ± 3 | 68 ± 3
BO.COC(=O)/C=C/[SiH3] -> CO/C(=C/C[SiH3])OBO | -152 ± 3 | 74 ± 3
BO.COC(=O)/C=C/[SiH3] -> BOC(O)(/C=C/[SiH3])OC | +35 ± 3 | 163 ± 3
BO.COC(=O)/C=C/[SiH3] -> BO[SiH2]/C=C/C(=O)OC.[H][H] | -72 ± 3 | 184 ± 3
BO.COC(=O)/C=C/[SiH3] -> BOC([SiH3])CC(=O)OC | -39 ± 3 | 221 ± 3
BO.COC(=O)/C=C/c1ccncc1 -> COC(/C=C/c1ccncc1)OBO | -133 ± 4 | 62 ± 4
BO.COC(=O)/C=C/c1ccncc1 -> CO/C(=C/Cc1ccncc1)OBO | -139 ± 4 | 73 ± 4
BO.COC(=O)/C=C/c1ccncc1 -> BOC(/C=C1\C=CN=CC1)C(=O)OC | +100 ± 4 | 344 ± 5
BO.COC(=O)/C=C/C1CCC1 -> COC(=O)C(BO)CC1CCC1 | -130 ± 4 | 52 ± 4
BO.COC(=O)/C=C/CC(C)=O -> CO/C(=C/CCC(C)=O)OBO | -146 ± 4 | 72 ± 4
BO.COC(=O)/C=C/CC(C)=O -> BOC(C)(O)C/C=C/C(=O)OC | -32 ± 4 | 152 ± 4
BO.COC(=O)/C=C/SC -> CO/C(=C/CSC)OBO | -134 ± 3 | 58 ± 3
BO.COC(=O)/C=C/SC -> COBO.CS/C=C/C=O | -108 ± 3 | 111 ± 3
BO.COC(=O)/C=C/SC -> BOC(/C=C(\O)OC)SC | +54 ± 3 | 126 ± 3
BO.COC(=O)/C=C/SC -> BOC(CC(=O)OC)SC | -52 ± 3 | 192 ± 3
BO.COC(=O)/C=C/SC -> BOC(=O)/C=C/SC.CO | +48 ± 3 | 197 ± 3
C=CC(=O)OC.NO -> C=CC(O)(NO)OC | +9 ± 2 | 165 ± 2
C=CC(=O)OC.NO -> C=CC(O)(OC)ON | +6 ± 2 | 167 ± 2
C=CC(=O)OC.NO -> C=CC(=O)NO.CO | +12 ± 2 | 169 ± 2
C=CC(=O)OC.NO -> COC(=O)C(C)NO | -90 ± 2 | 198 ± 2
COC(=O)/C=C/O.NO -> CO.O=C(/C=C/O)NO | +14 ± 3 | 170 ± 3
COC(=O)/C=C/O.NO -> COC(O)(/C=C/O)ON | +21 ± 3 | 173 ± 3
COC(=O)/C=C/O.NO -> COC(O)(/C=C/O)NO | +31 ± 3 | 184 ± 3
COC(=O)/C=C/O.NO -> CO.NOC(=O)/C=C/O | +9 ± 3 | 184 ± 3
COC(=O)/C=C/S(C)(=O)=O.NO -> COC(=O)C(C=S(C)(=O)O)ON | +98 ± 4 | 131 ± 4
COC(=O)/C=C/S(C)(=O)=O.NO -> CO.CS(=O)(=O)/C=C/C(=O)ON | +11 ± 4 | 200 ± 4
COC(=O)/C=C/OC(F)(F)F.NO -> COC(=O)CC(NO)OC(F)(F)F | -102 ± 4 | 155 ± 4
C/C=C/C(=O)OC.NO -> COC(=O)CC(C)ON | -70 ± 3 | 197 ± 3
COC(=O)/C=C/CC#N.NO -> COC(=O)/C=C/CC(=N)NO | -52 ± 3 | 225 ± 3